Calculated reactions, lowest barriers found (electronic energies, gas phase; machine-learned potential, ±0.6 kcal/mol)

C[C@@]1(C=O)C(=O)[C@]1(C)N
- CC(=[NH2+])C(=O)/C(C)=C/[O-]: barrier 6 kcal/mol   ΔE -10 kcal/mol  (ring opening)
- CC1=COC(=O)C1(C)N: barrier 11 kcal/mol   ΔE -43 kcal/mol  ([1,3] shift of a group)
- CC(=C=O)C(C)(N)C=O: barrier 24 kcal/mol   ΔE -19 kcal/mol

CNc1cc(S)[nH]n1
- CNc1cc(S)n[nH]1: barrier 49 kcal/mol   ΔE 2 kcal/mol  ([1,5] hydrogen shift)
- CNC1=N[NH2+]C([S-])=C1: barrier 50 kcal/mol   ΔE 20 kcal/mol  ([1,3] hydrogen shift)
- CNC1=CC(S)N=N1: barrier 54 kcal/mol   ΔE 25 kcal/mol  ([1,5] hydrogen shift)
- CNC1=NNC(=S)C1: barrier 56 kcal/mol   ΔE 0 kcal/mol  ([1,3] hydrogen shift)
- C/N=C1/CC(S)=[NH+][N-]1: barrier 90 kcal/mol   ΔE 34 kcal/mol  ([1,3] hydrogen shift)